Calculated barriers (electronic energies, gas phase; relative to separate molecules; closed-shell steps only)

N(=[CH2:1])[CH:2]1NN1.NSC(N)[C:4]#[CH:3] → NSC(N)/[CH:4]=[CH:3]/[CH2:1]N=[C:2]1NN1 (addition): broken C2-H5; formed C1-C3, H5-C4; Ea = 39.8 ± 0.8 kcal/mol

---

CC[C:2](=C=[CH2:1])[N:3]1C=[CH:4]CC1 → CC[C:2]#C[CH2:1][CH:4]1C=[N:3]CC1 ([3,3] sigmatropic shift): broken C2-N3; formed C1-C4; Ea = 37.0 ± 0.7 kcal/mol

C=C=C(CC)N1CC[CH:2]=[CH:1]1 → C=C=C(CC)N1CC[CH2:2][C:1]1 ([1,2] hydrogen shift): broken C1-H3; formed C2-H3; Ea = 63.5 ± 0.7 kcal/mol

---

NC(N)(CO)[CH:2]([CH3:1])[F:3] → NC(N)(CO)[CH:2]=[CH2:1].[FH:3] (loss of hydrogen fluoride): broken C1-H4, C2-F3; formed F3-H4; Ea = 58.9 ± 0.6 kcal/mol

CC(F)[C:1](CO)([NH2:2])[NH2:3] → CC(F)[C:1](CO)=[NH:3].[NH3:2] (loss of ammonia): broken C1-N2, N3-H4; formed N2-H4; Ea = 60.2 ± 0.6 kcal/mol

CC(F)[C:1](N)([NH2:2])[CH2:3]O → CC(F)[C:1](N)=[NH:2].O[CH3:3] (loss of methanol): broken C1-C3, N2-H4; formed C3-H4; Ea = 85.1 ± 0.6 kcal/mol

CC(F)[C:1](N)(N)[CH2:2][OH:3] → CC(F)[CH:1](N)N.[CH2:2]=[O:3] (loss of formaldehyde): broken C1-C2, O3-H4; formed C1-H4; Ea = 95.8 ± 0.6 kcal/mol

---

CC[C:2](CS)=[S:3].COC(CBr)[NH2:1] → CC[C@@H:2](CS)[S:3][NH:1][C@H](CBr)OC (addition): broken N1-H4; formed N1-S3, H4-C2; Ea = 51.4 ± 0.8 kcal/mol

CC[C:2](CS)=[S:3].COC(N)[CH2:1]Br → CC[C@:2](CS)([C@H:1](Br)[C@@H](N)OC)[SH:3] (addition): broken C1-H4; formed C1-C2, H4-S3; Ea = 62.9 ± 0.8 kcal/mol

---

C=C(C)OC[C:1](NC)([NH2:2])[OH:3] → C=C(C)OC[C:1](NC)=[NH:2].[OH2:3] (loss of water): broken C1-O3, N2-H4; formed O3-H4; Ea = 39.5 ± 0.7 kcal/mol

C=C(C)OC[C:1](N)([OH:2])[NH:3]C → C=C(C)OC[C:1](N)=[O:2].C[NH2:3] (loss of methylamine): broken C1-N3, O2-H4; formed N3-H4; Ea = 40.3 ± 0.7 kcal/mol

C=C(C)OC[C:1](NC)([NH2:2])[OH:3] → C=C(C)OC[C:1](NC)=[O:3].[NH3:2] (loss of ammonia): broken C1-N2, O3-H4; formed N2-H4; Ea = 44.1 ± 0.7 kcal/mol

C=C(C)OC[C:1](O)([NH2:2])[NH:3]C → C=C(C)OC/[C:1](O)=[N:3]/C.[NH3:2] (loss of ammonia): broken C1-N2, N3-H4; formed N2-H4; Ea = 68.3 ± 0.7 kcal/mol

C=C(C)O[CH2:1][C:2](N)(O)[NH:3]C → C=C(C)O/[CH:1]=[C:2](/N)O.C[NH2:3] (loss of methylamine): broken C1-H4, C2-N3; formed N3-H4; Ea = 70.3 ± 0.7 kcal/mol

C=[C:1](C)[O:2][CH2:3]C(N)(O)NC → C=[CH:1]C.CNC(N)(O)[CH:3]=[O:2] (loss of propene): broken C1-O2, C3-H4; formed C1-H4; Ea = 100.7 ± 0.7 kcal/mol

---

C[C:1]1(O)CC/[C:2]1=[CH:3]\[Br:4] → C[C:1]1(O)CC[C:2]([Br:4])=[CH:3]1 (rearrangement): broken C1-C2, C3-Br4; formed C1-C3, C2-Br4; Ea = 73.3 ± 2.1 kcal/mol

C[C:1]1([OH:2])/C(=C/Br)C[CH2:3]1 → C[C:1]1=[CH:3]C/C1=C\Br.[OH2:2] (loss of water): broken C1-O2, C3-H4; formed O2-H4; Ea = 73.5 ± 0.6 kcal/mol

C[C:1]1([OH:2])/C(=C/Br)C[CH2:3]1 → C[C:1](/C(=C/Br)C[CH3:3])=[O:2] (rearrangement): broken C1-C3, O2-H4; formed C3-H4; Ea = 76.2 ± 0.6 kcal/mol

---

C[C:3]1([CH3:4])OC[N:2]1C#[CH:1] → C[C:3](OC[N:2]=C=[CH2:1])=[CH2:4] (rearrangement): broken N2-C3, C4-H5; formed C1-H5; Ea = 38.5 ± 0.6 kcal/mol

C#C[N:1]1[CH2:2][O:3][C:4]1(C)C → C#C[N:1]=[C:4](C)C.[CH2:2]=[O:3] (retro-[2+2] cycloaddition): broken N1-C2, O3-C4; Ea = 42.8 ± 0.6 kcal/mol

C#C[N:1]1[CH2:2][O:3][C:4]1(C)C → C#C[N:1]=[CH2:2].C[C:4](C)=[O:3] (retro-[2+2] cycloaddition): broken N1-C4, C2-O3; Ea = 44.1 ± 0.6 kcal/mol

---

C#C/C=[CH:1]/CCl.C[S+](C)[CH2-:2] → [CH-]=C=C[CH:1](CCl)[CH2:2][S+](C)C (addition): formed C1-C2; Ea = 14.9 ± 0.7 kcal/mol

C#[C:1]/C=C/CCl.C[S+](C)[CH2-:2] → [CH-]=[C:1](/C=C/CCl)[CH2:2][S+](C)C (addition): formed C1-C2; Ea = 25.7 ± 0.7 kcal/mol

C#C/[CH:1]=C/[CH2:2][Cl:3].C[S+](C)[CH2-:4] → C#C[CH:1](C=[CH2:2])[CH2:4][S+](C)C.[Cl-:3] (exchange): broken C2-Cl3; formed C1-C4; Ea = 25.8 ± 0.7 kcal/mol